Computed reactions and barriers (electronic energies, gas phase; products apart; ±3 kJ/mol)

C=C(C(Br)CC)[CH:1]([OH:2])[OH:3] → C=C(C(Br)CC)[CH:1]=[O:3].[OH2:2] (loss of water): broken C1-O2, O3-H4; formed O2-H4; ΔE 33 kJ/mol, Ea = 193 kJ/mol

C=C(C(O)O)[CH:1]([Br:2])[CH2:3]C → C=C(C(O)O)/[CH:1]=[CH:3]/C.[BrH:2] (loss of hydrogen bromide): broken C1-Br2, C3-H4; formed Br2-H4; ΔE 74 kJ/mol, Ea = 200 kJ/mol

OC(O)C(=[CH2:1])[CH:2](Br)[CH2:3][CH3:4] → OC(O)/C([CH3:1])=[CH:2]/Br.[CH2:3]=[CH2:4] (loss of ethylene): broken C2-C3, C4-H5; formed C1-H5; ΔE 114 kJ/mol, Ea = 261 kJ/mol

CCC(Br)[C:2](C(O)[OH:3])=[CH2:1] → CC[C@@H](Br)[C@@:2]1([CH3:1])[C@@H](O)[O:3]1 (rearrangement): broken O3-H4; formed C1-H4, C2-O3; ΔE 38 kJ/mol, Ea = 292 kJ/mol

C[CH2:4][CH:2](C(C(O)O)=[CH2:1])[Br:3] → C[CH:4](/[CH:2]=C(/C(O)O)[CH3:1])[Br:3] (rearrangement): broken C2-Br3, C4-H5; formed C1-H5, Br3-C4; ΔE -9 kJ/mol, Ea = 325 kJ/mol

OC(O)[C:2](C(Br)C[CH3:3])=[CH2:1] → OC(O)[C@@H:2]1[C@H](Br)C[CH2:3][CH2:1]1 (rearrangement): broken C3-H4; formed C1-C3, C2-H4; ΔE -68 kJ/mol, Ea = 420 kJ/mol

---

C=NC(C)([CH2:1]C=[O:2])[C:3](C=N)=[O:4] → C=N[C@]1(C)[CH:1]=C[O:2][C@@:3]1(C=N)[OH:4] (rearrangement): broken C1-H5; formed O2-C3, O4-H5; ΔE -3 kJ/mol, Ea = 171 kJ/mol

C[C:3](CC=O)(C(C=N)=[O:4])[N:2]=[CH2:1] → C/[C:3](CC=O)=C(\C=N)[OH:4].[CH:1]#[N:2] (loss of hydrogen cyanide): broken C1-H5, N2-C3; formed O4-H5; ΔE 19 kJ/mol, Ea = 193 kJ/mol

C=NC(C)(CC=O)C(=[O:1])[CH:2]=N → C=NC(C)(CC=O)C([OH:1])=[C:2]=N ([1,3] hydrogen shift): broken C2-H3; formed O1-H3; ΔE 93 kJ/mol, Ea = 326 kJ/mol

---

CNC(/C(C)=[CH:1]/C)=[S:2] → CNC1=C(C)[CH:1](C)[S:2]1 (ring closure (ring of 4)): formed C1-S2; ΔE 70 kJ/mol, Ea = 161 kJ/mol

C/C=C(\C)C(=[S:1])[NH:2]C → C/C=C(C)/C([SH:1])=[N:2]\C ([1,3] hydrogen shift): broken N2-H3; formed S1-H3; ΔE 65 kJ/mol, Ea = 165 kJ/mol

CNC(/C(C)=C/[CH3:1])=[S:2] → CN/C(=C(/C)C=[CH2:1])[SH:2] ([1,5] hydrogen shift): broken C1-H3; formed S2-H3; ΔE 82 kJ/mol, Ea = 299 kJ/mol

CNC(/C(=[CH:1]/C)[CH3:2])=[S:3] → CN/C(=C1\[CH:1](C)[CH2:2]1)[SH:3] (rearrangement): broken C2-H4; formed C1-C2, S3-H4; ΔE 163 kJ/mol, Ea = 321 kJ/mol